Calculated relative energies of isomers, kcal/mol (gas phase, no zero-point energy; best shapes found; ±0.7 kcal/mol)

C=C/C(C(C)O)=[N+](\[S-])NC < C=C=C(C(C)O)N(S)NC < C=C=C(C(C)O)N([S-])[NH2+]C < CC(O)C#CC[NH+](C)[N-]S
0, 19, 36, 48